[1,3] hydrogen shift, calculated reaction energy (gas phase, electronic energies; closed-shell steps only; machine-learned potential)

reaction energy in eV
CCOC(C)=C=CPN | CCO/C(C)=C\C=P\N | -0.81 ± 0.03
CCC(=S)[Si](C)(S)OC | CCC(=S)[Si](C)([S-])[OH+]C | 0.96 ± 0.03
C/C=C(\N)N/C=N/N | C/C=C(N)/N=C/NN | -0.07 ± 0.02
C[C@@]1(Br)C(O)=C[C@@H]1S | C[C@@]1(Br)C(=[OH+])C[C@@H]1[S-] | 1.93 ± 0.09
C/C=C(\N)N/C=N/N | C/C=C(\N)N/[C-]=N/[NH3+] | 2.06 ± 0.02
C/N=C/C(C=O)C(C)C | CN/C=C(\C=O)C(C)C | -0.34 ± 0.03
CC#C/C=N/NC | CC#C/[C-]=N/[NH2+]C | 2.03 ± 0.02
C/C(F)=C(/O)P | CC(F)C(O)=P | -0.07 ± 0.02
CC(C)(CO)N(N)CS | CC(C)(CO)N([NH3+])[CH-]S | 2.61 ± 0.03
CC(=N)[C@@H]1NC(=N)C[C@]1(C)Cl | C/C(N)=C1\NC(=N)CC1(C)Cl | 0.06 ± 0.03
C=NBC(C)=O | C=NBC(=C)O | 0.18 ± 0.02
CC(=O)C1=CSCC1 | C=C(O)C1=CSCC1 | 0.52 ± 0.02
N=C=CC1N[SiH2]ONS1 | N=C=[C-]C1[NH2+][SiH2]ONS1 | 2.51 ± 0.03
C#CC(=N)COC(O)Cl | C#C/C(N)=C\OC(O)Cl | 0.08 ± 0.03
C/C(=N/O)C1OS1 | C=C(NO)C1OS1 | 0.60 ± 0.02
C=NCOCC=O | C=NCO/C=C/O | 0.38 ± 0.02
C=C1NC(C)=C1OC | C=C1[NH2+]C(=C)[C-]1OC | 1.63 ± 0.03
C=C1NPOC1(Cl)OC | COC1(Cl)OPN=C1C | -0.41 ± 0.03
CCc1c(C)c(C)cn1C | C=[N+]1CC(C)=C(C)[C-]1CC | 1.85 ± 0.03